Easiest reactions found, calculated (electronic energies, gas phase; products apart; closed-shell steps only)

reaction, reaction energy, barrier (kJ/mol)
CC=S>>C=CS,+11 ± 1,243 ± 1
[SiH3]CC(=S)c1cccs1>>[SiH3]/C=C(\S)c1cccs1,+28 ± 3,220 ± 3
[SiH3]CC(=S)c1cccs1>>[SiH2-]CC(=S)C1=[S+]C=CC1,+227 ± 9,243 ± 9
[SiH3]CC(=S)c1cccs1>>S=C1C[SiH2]C12C=CCS2,+91 ± 3,258 ± 3
[SiH3]CC(=S)c1cccs1>>C1=CS/C(=C2\C[SiH2]S2)C1,-13 ± 3,289 ± 3
C#CCCC=S>>C=C=CSC=C,+8 ± 2,119 ± 2
C#CCCC=S>>C#CC/C=C/S,+3 ± 2,252 ± 2
C#CCCC=S>>C1=CSC=CC1,-145 ± 2,267 ± 2
CC(=S)C(C)(C)C>>C=C(S)C(C)(C)C,+18 ± 2,242 ± 2
CC(=S)C(C)(C)C>>CC1(C)CC1(C)S,+45 ± 2,281 ± 2
CC(=S)C(C)(C)C>>C=C(C)C.CC=S,+109 ± 2,291 ± 9
CC(=S)C(C)(C)C>>CSC(C)=C(C)C,+20 ± 2,355 ± 9
CS(=O)(=O)CC(=S)c1ccc(Cl)cc1>>C=C(SOS(C)=O)c1ccc(Cl)cc1,+101 ± 4,208 ± 4
CS(=O)(=O)CC(=S)c1ccc(Cl)cc1>>C=S1(=O)CC(S)(c2ccc(Cl)cc2)O1,+224 ± 4,278 ± 4
CC(=S)C(=O)O>>CC1(S)OC1=O,+110 ± 2,148 ± 2
CC(=S)C(=O)O>>C=C1SC1(O)O,+147 ± 2,227 ± 2
CC(=S)C(=O)O>>CC1(O)SC1=O,+82 ± 2,230 ± 2
CC(=S)C(=O)O>>C=C(S)C(=O)O,+4 ± 2,261 ± 2
CC(=S)C(=O)O>>C[C@]12O[C@@]1(O)S2,+295 ± 2,296 ± 2
COc1ccc(CC([SiH3])=S)cc1>>COC1=C[C@H]2SC([SiH3])=C[C@H]2C=C1,+46 ± 4,259 ± 4
COc1ccc(CC([SiH3])=S)cc1>>COC1=CCC2=CC1[SiH2]C(=S)C2,+175 ± 4,279 ± 4
COc1ccc(CC([SiH3])=S)cc1>>C/[O+]=C1\C=C=C(CC([SiH3])[S-])C=C1,+277 ± 9,295 ± 9
COc1ccc(CC([SiH3])=S)cc1>>C=O.[SiH3]C(=S)Cc1ccccc1,+55 ± 4,455 ± 4
CC(=S)c1ccccc1>>C=C1SC12C=CC=CC2,+174 ± 3,314 ± 3
CC(=S)c1ccccc1>>C/C(S)=C1/C2=CC=CC21,+355 ± 3,414 ± 3
CC(=S)c1ccccc1>>CC(=S)C1=C=CC=CC1,+297 ± 3,455 ± 3
CC(=S)c1ccccc1>>CC1=C2C=C[C@H]3[C@@H](S1)[C@@H]23,+306 ± 3,482 ± 3
COCC(=S)c1ccncc1>>C=C(S)c1ccncc1.C=O,+45 ± 3,183 ± 3
COCC(=S)c1ccncc1>>C.O=CC(=S)c1ccncc1,+2 ± 3,376 ± 9
CC(=O)NCC(=S)[Si](C)(C)C>>CC(=O)N/C=C(\S)[Si](C)(C)C,-23 ± 3,119 ± 3
CC(=O)NCC(=S)[Si](C)(C)C>>C=C(SOC(C)=N)[Si](C)(C)C,+108 ± 3,227 ± 3
CC(=O)NCC(=S)[Si](C)(C)C>>C.C[Si](C)(C)C(=S)CN=C=O,+77 ± 3,369 ± 3
C=CCC(=S)Cc1ccccc1>>S=C1CC2=C[C@H]3C=C[C@@H]2C[C@H]3C1,+140 ± 4,239 ± 4
Nc1ccc(CC(=S)CC(=O)O)cc1>>N=C1C=CC(CC(=S)CC(=O)O)=CC1,+118 ± 4,344 ± 4